Calculated reactions (gas phase, electronic energies; closed-shell steps only; from a machine-learned potential, ±0.7 kcal/mol)

COCCC(O)[Si](C)(C)C

| product | barrier (kcal/mol) |
|---|---|
| C=CC(O)[Si](C)(C)C.CO | 75 |
| COCCCO[Si](C)(C)C | 87 |
| CCOC.C[Si](C)(C)C=O | 94 |
| C.C=[Si](C)C(O)CCOC | 98 |
| C=[Si](C)C.COCCCO | 101 |

C#C[C@H]1[C@@H]2COO[C@H]12

| product | barrier (kcal/mol) |
|---|---|
| C#C/C=C/C=O.C=O | 19 |

CC1(Br)N=NCN1

| product | barrier (kcal/mol) |
|---|---|
| Br.Cc1nnc[nH]1 | 16 |
| N#N.[CH2-]/[NH+]=C(\C)Br | 19 |